Loss of hydrogen chloride: 6 computed examples (gas phase, no zero-point energy; products apart; closed-shell steps only; from a machine-learned potential, ±0.02 eV)

barrier, reaction energy in eV
C[C@@H]1OCN[C@](O)(Cl)S1 → CC1OCNC(=O)S1.Cl: 0.55, -0.24
CB[C@@H](C)[C@@H](C)Cl → CB/C(C)=C\C.Cl: 2.25, +0.74
N[C@@H]1NC[C@@]1(F)Cl → Cl.NC1=C(F)CN1: 2.76, +1.09
CCN[C@@](O)(C#N)[C@@H](O)Cl → CCNC(O)(C#N)C=O.Cl: 1.74, +0.58
C=C(O)CC(O)Cl → C=C(O)/C=C/O.Cl: 2.07, +0.75
C/C=C/C(C)(Cl)C/C=C\O → C/C=C/C(C)=C\C=C/O.Cl: 1.57, +0.53